Isomers by computed energy, kcal/mol (electronic energies, gas phase; best shapes found)

| isomer | energy |
|---|---|
| CC[C@H]1SCS[C@@H](C)C1=N | 0 |
| CC[C@H]1SCS[C@H](C)C1=N | 0 |
| CCC1SCSC(C)=C1N | 3 ± 1 |

| isomer | energy |
|---|---|
| C/N=C(/C=N)N=O | 0 |
| C=NNC=C=NO | 20 ± 2 |
| CN1NC=C1N=O | 30 ± 2 |
| C[N+]1=NC/C1=N\[O-] | 30 ± 2 |

| isomer | energy |
|---|---|
| CC(=O)C[C@H](C)C(=N)[C@H](C)Cl | 0 |
| C=C1C[C@H](C)[C@@](N)([C@H](C)Cl)O1 | 3 ± 1 |
| C=C(O)C[C@H](C)C(=N)[C@H](C)Cl | 12 ± 1 |

| isomer | energy |
|---|---|
| C[Si](C)(C)CCC#N | 0 |
| C[Si]1(C)CCC(=N)C1 | 4 ± 1 |
| C[Si](C)(C)C1CC1=N | 36 ± 1 |

| isomer | energy |
|---|---|
| C[Si@H]1NSC[C@@H](S)CO1 | 0 |
| CN[SiH2]SCC(S)C=O | 30 ± 1 |
| C[SiH2]N1SC[C@H](S)[C@@H]1O | 39 ± 1 |
| C[SiH2]NSCC(S)C=O | 42 ± 1 |
| C[SiH2]NSC[C@H]1S[C@H]1O | 49 ± 1 |

| isomer | energy |
|---|---|
| C=CCC(C#N)S(C)(=O)=O | 0 |
| CC1CC(C#N)=S(C)(=O)O1 | 25 ± 1 |
| C=CCC(C#N)=S(C)(=O)O | 38 ± 1 |
| C=CCOS(C)(=O)=CC#N | 47 ± 1 |